Calculated reactions (gas phase, electronic energies; relative to separate molecules; from a machine-learned potential, ±3 kJ/mol)

# FC1=CB1.O=CC(=O)Cl

| product | barrier (kJ/mol) |
|---|---|
| O=C(Cl)C1OBC=C1F | 77 |
| O=C1C=[O+][BH-](Cl)C(F)=C1 | 111 |
| O=CC(=O)/C=C(/F)BCl | 112 |
| O=C(Cl)COB1C=C1F | 124 |